Computed reactions, easiest found (gas phase, no zero-point energy; products apart; closed-shell steps only; from a machine-learned potential)

# NC(Cl)CCCCO
* Cl.N=CCCCCO, barrier 115 ± 2 kJ/mol, ΔE = 70 ± 2 kJ/mol  (loss of hydrogen chloride)
* C=CCCC(N)Cl.O, barrier 302 ± 2 kJ/mol, ΔE = 49 ± 2 kJ/mol  (loss of water)
* Cl.N/C=C/CCCO, barrier 322 ± 2 kJ/mol, ΔE = 85 ± 2 kJ/mol  (loss of hydrogen chloride)
* C=O.CCCC(N)Cl, barrier 394 ± 2 kJ/mol, ΔE = 76 ± 2 kJ/mol  (loss of formaldehyde)

# CCC(Cl)CO
* C/C=C/CO.Cl, barrier 219 ± 2 kJ/mol, ΔE = 87 ± 2 kJ/mol  (loss of hydrogen chloride)
* C/C=C\CO.Cl, barrier 222 ± 2 kJ/mol, ΔE = 94 ± 2 kJ/mol  (loss of hydrogen chloride)
* CCCC=O.Cl, barrier 235 ± 2 kJ/mol, ΔE = 40 ± 2 kJ/mol  (loss of hydrogen chloride)
* CC/C=C\O.Cl, barrier 242 ± 2 kJ/mol, ΔE = 76 ± 2 kJ/mol  (loss of hydrogen chloride)
* CC/C=C/O.Cl, barrier 246 ± 2 kJ/mol, ΔE = 76 ± 2 kJ/mol  (loss of hydrogen chloride)
* CCC(O)CCl, barrier 257 ± 2 kJ/mol, ΔE = 0 ± 2 kJ/mol
* CC(Cl)CCO, barrier 260 ± 2 kJ/mol, ΔE = 3 ± 2 kJ/mol
* C=C(Cl)CC.O, barrier 315 ± 2 kJ/mol, ΔE = 54 ± 2 kJ/mol  (loss of water)
* CCC(Cl)C=O.[H][H], barrier 389 ± 2 kJ/mol, ΔE = 118 ± 2 kJ/mol  (loss of hydrogen)
* C=O.CCCCl, barrier 409 ± 2 kJ/mol, ΔE = 92 ± 2 kJ/mol  (loss of formaldehyde)

# NC(=O)C(Cl)CCC1CC1
* N=C(O)C(Cl)CCC1CC1, barrier 197 ± 3 kJ/mol, ΔE = 52 ± 3 kJ/mol  ([1,3] hydrogen shift)
* Cl.NC(=O)/C=C\CC1CC1, barrier 237 ± 3 kJ/mol, ΔE = 79 ± 3 kJ/mol  (loss of hydrogen chloride)
* N/C(O)=C(\Cl)CCC1CC1, barrier 281 ± 3 kJ/mol, ΔE = 97 ± 3 kJ/mol  ([1,3] hydrogen shift)
* C=C(Cl)C(N)=O.C=CCC, barrier 297 ± 3 kJ/mol, ΔE = 80 ± 3 kJ/mol
* ClCCCC1CC1.N=C=O, barrier 374 ± 3 kJ/mol, ΔE = 72 ± 3 kJ/mol  (loss of isocyanic acid)

# N#CCC(Cl)CCCl
* Cl.N#C/C=C\CCCl, barrier 241 ± 2 kJ/mol, ΔE = 74 ± 2 kJ/mol  (loss of hydrogen chloride)
* Cl.N#CC/C=C\CCl, barrier 264 ± 2 kJ/mol, ΔE = 93 ± 2 kJ/mol  (loss of hydrogen chloride)
* Cl.N#C/C=C/CCCl, barrier 265 ± 2 kJ/mol, ΔE = 78 ± 2 kJ/mol  (loss of hydrogen chloride)
* Cl.N#CC/C=C/CCl, barrier 268 ± 2 kJ/mol, ΔE = 83 ± 2 kJ/mol  (loss of hydrogen chloride)
* C=CC(Cl)CC#N.Cl, barrier 272 ± 2 kJ/mol, ΔE = 87 ± 2 kJ/mol  (loss of hydrogen chloride)
* C=C=N.Cl/C=C\CCl, barrier 316 ± 2 kJ/mol, ΔE = 220 ± 2 kJ/mol
* N#CC(Cl)CCCCl, barrier 346 ± 2 kJ/mol, ΔE = 24 ± 2 kJ/mol
* N=C=CC(Cl)CCCl, barrier 386 ± 2 kJ/mol, ΔE = 109 ± 2 kJ/mol
* N=C1C[C@@H](Cl)C[C@H]1Cl, barrier 402 ± 3 kJ/mol, ΔE = 8 ± 2 kJ/mol

# CC(=O)NC(Cl)CCCCO
* CC(=O)N/C=C\CCCO.Cl, barrier 137 ± 3 kJ/mol, ΔE = 73 ± 3 kJ/mol  (loss of hydrogen chloride)
* CC(=O)/N=C\CCCCO.Cl, barrier 142 ± 3 kJ/mol, ΔE = 103 ± 3 kJ/mol  (loss of hydrogen chloride)
* C.O=C=NC(Cl)CCCCO, barrier 365 ± 3 kJ/mol, ΔE = 75 ± 3 kJ/mol  (loss of methane)
* CC(=O)N/C=C/CCCO.Cl, barrier 366 ± 3 kJ/mol, ΔE = 74 ± 3 kJ/mol  (loss of hydrogen chloride)
* C=O.CCCC(Cl)NC(C)=O, barrier 375 ± 3 kJ/mol, ΔE = 76 ± 3 kJ/mol  (loss of formaldehyde)
* CC(N)=O.OCCC/C=C\Cl, barrier 376 ± 3 kJ/mol, ΔE = 91 ± 3 kJ/mol
* CC(=O)/N=C/Cl.CCCCO, barrier 437 ± 3 kJ/mol, ΔE = 134 ± 3 kJ/mol

# FCCCC(Cl)c1ccc(Cl)cc1
* Cl.FCC/C=C/c1ccc(Cl)cc1, barrier 214 ± 4 kJ/mol, ΔE = 68 ± 4 kJ/mol  (loss of hydrogen chloride)
* FC[C@@H]1C[C@H](Cl)C2=CCC(Cl)=C[C@@H]21, barrier 406 ± 4 kJ/mol, ΔE = 75 ± 4 kJ/mol